Easiest reactions found, calculated (electronic energies, gas phase; products apart; closed-shell steps only; machine-learned potential)

From C=CPC(C)(C)N
- CC(C)=N.CC=P: Ea = 43 ± 1 kcal/mol, ΔE = 15 ± 1 kcal/mol
- C=C[P-]C(C)(C)[NH3+]: Ea = 46 ± 1 kcal/mol, ΔE = 38 ± 1 kcal/mol
- C=CP.CC(C)=N: Ea = 54 ± 1 kcal/mol, ΔE = 18 ± 1 kcal/mol
- CC(C)(N)P1CC1: Ea = 55 ± 2 kcal/mol, ΔE = -3 ± 1 kcal/mol
- C=C(C)N.C=CP: Ea = 58 ± 1 kcal/mol, ΔE = 22 ± 1 kcal/mol
- CC1(C)NCCP1: Ea = 58 ± 1 kcal/mol, ΔE = -14 ± 1 kcal/mol
- C.C=CPC(C)=N: Ea = 84 ± 2 kcal/mol, ΔE = 15 ± 1 kcal/mol


From C#CC1(C=O)OC(=O)CS1
- C=C=C1OC(=O)CS1.[C-]#[O+]: Ea = 43 ± 1 kcal/mol, ΔE = -3 ± 1 kcal/mol
- C#CC12OC([O-])=C[S+]1C2O: Ea = 46 ± 1 kcal/mol, ΔE = 45 ± 1 kcal/mol
- O=C1CSC2OC=C=C2O1: Ea = 51 ± 1 kcal/mol, ΔE = 33 ± 1 kcal/mol
- O=CC12C=COC(=CS1)O2: Ea = 124 ± 1 kcal/mol, ΔE = 32 ± 1 kcal/mol


From O=CNN1BOC=NNC1
- C1=NNCN2NCOB2O1: Ea = 49 ± 1 kcal/mol, ΔE = -22 ± 1 kcal/mol
- B1N=CNN=CO1.N=CO: Ea = 63 ± 1 kcal/mol, ΔE = 6 ± 1 kcal/mol
- O=CNN1C=[NH+]NC2O[BH-]21: Ea = 82 ± 1 kcal/mol, ΔE = 33 ± 1 kcal/mol
- [NH2+]=CO[BH-]1N=CNN=CO1: Ea = 92 ± 1 kcal/mol, ΔE = -24 ± 1 kcal/mol


From CPC(C)(ON)/C(C)=C(\F)Cl
- C/C(ON)=C(\C)C(F)Cl.C=P: Ea = 50 ± 1 kcal/mol, ΔE = 22 ± 1 kcal/mol